Isomers by computed energy, kcal/mol (gas phase, no zero-point energy; best shapes found; machine-learned potential, ±0.6 kcal/mol)

CSC(O)C(C)=O  0
CC(O)(C=O)CS  5
C[C@@]1(O)CS[C@@H]1O  7

---

CNC(C)(C=S)C(=O)C(C)C  0
CO[C@@H]1[C@@H](C)N(C)[C@@]1(C)C=S  26
C/C=C(\OC)C(C)(C=S)NC  26
CC[C@@]1(OC)N(C)[C@]1(C)C=S  30

---

C/C(=C/C=S)OC(N)Cl  0
CC(Cl)(C=C=S)OCN  10
CC(Cl)(C#CS)OCN  28

---

OC(=S)C1CCN1O  0
CCC(N=O)C(O)=S  1
O=NCC/C=C(\O)S  14